Loss of carbon monoxide, calculated barrier and reaction energy (electronic energies, gas phase; products apart, ions in contact; closed-shell steps only)

barrier, reaction energy in kcal/mol
- CC(C)NC=O → CC(C)N.[C-]#[O+]: 85.8 ± 0.4, +15.1 ± 0.4
- O=CC1C=[O+][BH2-]C1 → BCCC=O.[C-]#[O+]: 82.1 ± 0.5, +11.9 ± 0.5
- CC(=O)/[O+]=C\C=C\O → C/[O+]=C/C=C/O.[C-]#[O+]: 80.8 ± 0.4, +8.3 ± 0.3
- CC(C)C(P)OC(=O)C=O → CC(C)C(P)O[C]O.[C-]#[O+]: 63.9 ± 0.7, +41.1 ± 0.7
- C=C[Si]1(CC)COC1=O → C=C[Si]1(CC)CO1.[C-]#[O+]: 32.2 ± 0.6, +4.4 ± 0.6